Loss of formaldehyde, calculated reaction energy and barrier (gas phase, electronic energies; products apart; closed-shell steps only; ±3 kJ/mol)

reaction energy, barrier in kJ/mol
- CCC/N=C/SCO → C=O.CCCNC=S: 51, 76
- CSC(N)C(=O)NCO → C=O.CSC(N)C(=N)O: 141, 138
- COC(O)C#CN → C=O.NC=C=CO: 44, 200
- C=N[C@H](CO)C[C@@H](N)CC → C=O.CCC(N)C/C=N\C: 102, 225
- CSC(N)C(=O)NCO → C=O.CSC(N)C(N)=O: 80, 260